[3,3] sigmatropic shift, calculated (gas phase, no zero-point energy; machine-learned potential)

barrier, reaction energy in kcal/mol
O=C=C=C(Br)OC(=O)CO>>O=C(C#CBr)OC(=O)CO  33.0 ± 0.7  -0.4 ± 0.7
C=C(Br)C1SC1=O>>S=C1C=C(Br)CO1  38.0 ± 2.1  -16.5 ± 0.5
NSC(C=S)OC=O>>NS/C=C/SOC=O  40.4 ± 0.6  8.5 ± 0.6
C=C(C)OC(O)C=O>>CC(=O)CO/C=C\O  40.5 ± 0.3  1.2 ± 0.3
C=CCC(=N)N=C>>C=CCCN=C=N  40.9 ± 0.5  -4.2 ± 0.5
C=C=NC(=O)/C(O)=C(/C)CC>>CCC(C)(CC#N)C(O)=C=O  41.0 ± 0.8  -4.5 ± 0.8
C=C(C)OC(O)C=O>>CC(=O)CO/C=C/O  42.0 ± 0.3  6.2 ± 0.3
C=COC/C(C)=N\CC>>C=C(C)N(CC)CC=O  42.2 ± 0.6  -7.4 ± 0.6
C=C1N[C@H]2N=C[C@@]12Br>>N=C1C[C@@H]2N=C[C@]12Br  43.4 ± 0.6  -7.0 ± 0.6
N=NC(N)CC=O>>C=CON/N=C\N  48.0 ± 0.5  34.1 ± 0.5
C=C(N)/C(=N/C)OC=O>>CN=C=C(N)COC=O  48.6 ± 0.6  20.6 ± 0.6
C#CN(CO)CC=O>>C=COC=C=NCO  52.0 ± 0.6  5.2 ± 0.6